Isomers by computed energy, kJ/mol (gas phase, no zero-point energy; best shapes found)

NP1CCC1F  0
N/P=C/CCF  15 ± 2
NP1CC1CF  20 ± 2
C=CP(N)CF  26 ± 2
NPC/C=C/F  29 ± 2
N=PCCCF  33 ± 2

C=C1C=C(SCC)C1  0
C#C/C=C(\C)SCC  21 ± 2
C=C=CC(=C)SCC  31 ± 2
[CH-]=C(C=C=C)[SH+]CC  367 ± 2

CCC(=O)COS(=O)(=O)O  0
CCC1(O)COS(=O)(=O)O1  8 ± 3
CC/C(O)=C/OS(=O)(=O)O  56 ± 3
CCC1=COS(=O)(O)(O)O1  226 ± 3

C=NC(=O)[C@@H](OO)[C@@H](O)CC  0
CC[C@H](O)[C@@H]1OON(C)C1=O  55 ± 3
CC[C@H](O)[C@H]([O-])C(=O)[N+](C)=O  92 ± 9

CC1(O)CCC(=O)C1  0
CC(=O)CCC(C)=O  5 ± 1
CC1=CCC(C)(O)O1  36 ± 1
C=C1CCC(C)(O)O1  40 ± 1
CC(=O)C/C=C(/C)O  42 ± 1
C=C(O)CCC(C)=O  52 ± 1
CC(=O)C/C=C(\C)O  62 ± 1
CC(=O)OC1(C)CC1  63 ± 1

CCN1COC(N)C1=S  0
CCSC1=NCOC1N  17 ± 3
CCN(CO)C(=S)C=N  46 ± 3
CC[N+]1=CO[C@H](N)[C@H]1[S-]  98 ± 3

NC(N)C[C@H]1CO[C@@H](CF)C1  0
C=C(CC(N)N)CC(O)CF  34 ± 3
NC(N)CC(CO)C/C=C/F  49 ± 3
COC(/C=C/CC(N)N)CF  81 ± 3

NC1CSC(N=O)=CN1  0
N=CCS/C(=C\N)N=O  34 ± 3
N=CC(N=O)S/C=C/N  94 ± 3
N=CCSC(C=N)N=O  95 ± 3
[NH3+]C1CS/C(=N/[O-])C=N1  147 ± 3

COP(=O)(OC)OCc1ccco1  0
C#CCC(=O)COP(=O)(OC)OC  126 ± 4
C#CCC1=COP(O)(OC)(OC)O1  207 ± 4

O=C(C[SiH3])Cc1ccccc1  0
O=C1C[SiH2][C@H]2C=CC=C[C@@H]2C1  42 ± 3
O=C1C[SiH2]C2C=CCC(=C2)C1  112 ± 3
[SiH3]/C=C1/CC2(C=CC=CC2)O1  203 ± 3